Isomers by computed energy, eV (electronic energies, gas phase; best shapes found; from a machine-learned potential, ±0.02 eV)

isomer,energy
CCC(=O)C(N)S,0.00
CCC(N)(S)C=O,0.10
CCC(=N)OCS,0.12
CCC(=N)C(O)S,0.25
CCC(N)(O)C=S,0.29
CC[C@]1(N)O[C@@H]1S,0.82

isomer,energy
C/C=N/C(S)NO,0.00
C/C=N/C([S-])[NH2+]O,0.43
C/C=[NH+]/C([S-])NO,0.51

isomer,energy
Cc1cc(F)cp1C,0.00
C=C1C=C(F)CP1C,0.14
C=PC(=C)CC(=C)F,1.35
C=C(F)/C=C1/CP1C,1.40
C=P1=C(C)C=C(F)C1,2.06
CP1CC2(F)C=C1C2,3.30

isomer,energy
CC(=N)C(C)(C)O,0.00
CCC(O)C(C)=N,0.12
CC(=N)C(C)CO,0.20
CC(=N)CC(C)O,0.22
C/C(N)=C(\C)CO,0.45
C[C@H]1CO[C@@]1(C)N,0.59

isomer,energy
CC(=O)[C@H]1C[C@@]1(F)C#N,0.00
C=C(O)[C@H]1C[C@@]1(F)C#N,0.50
CC(=O)[C@H]1[C@H]2C(=N)[C@@]12F,1.77

isomer,energy
C=CC(N)N=C,0.00
N=CC1CCN1,0.10
NCC1CC=N1,0.11
N[C@H]1[C@@H]2CCN12,0.72

isomer,energy
C=N/C(CP(O)CC)=N\CC,0.00
CC/N=C1/CP(CC)ON1C,1.12
C/C=P/C/C(=N/CC)N(C)O,2.57

isomer,energy
CC(C)(N=O)C(=N)C=C=N,0.00
CC(C)(N=O)C(N)=C=C=N,0.42
CC(C)(N=O)C(=N)C#CN,0.48

isomer,energy
C=C1C[C@H](O)N=C1[C@H](O)CC,0.00
C[C@H]1C[C@H]2CCON=C2[C@H]1O,1.04
C=C1CCON=C1C(O)CC,1.61
C=CC(=C)[C@H](N=O)[C@@H](O)CC,2.79

isomer,energy
C/N=C(C)/C=C/F,0.00
CC1=CC(F)N1C,0.52
CC1=[N+](C)[C-](F)C1,1.87
C=C1[CH-]C(F)[NH+]1C,2.18